Lowest calculated barriers found (gas phase, no zero-point energy; products apart; closed-shell steps only; machine-learned potential)

{
  "reactant": "OC12NCC=C1[SiH2]2",
  "reactions_kcal_mol": [
    {
      "product": "O=C1NCC=C1[SiH3]",
      "barrier": 8,
      "reaction_energy": -69,
      "error": 1
    },
    {
      "product": "O=C1NCC=C[SiH2]1",
      "barrier": 47,
      "reaction_energy": -64,
      "error": 1
    },
    {
      "product": "C1=C2[SiH2]C2=NC1.O",
      "barrier": 50,
      "reaction_energy": 9,
      "error": 1,
      "type": "loss of water"
    }
  ]
}
{
  "reactant": "CC1=CB1/N=C\\Cl",
  "reactions_kcal_mol": [
    {
      "product": "C=C=CB=NCCl",
      "barrier": 53,
      "reaction_energy": 4,
      "error": 1
    }
  ]
}
{
  "reactant": "CNOCPC",
  "reactions_kcal_mol": [
    {
      "product": "C=PC.CNO",
      "barrier": 57,
      "reaction_energy": 15,
      "error": 1
    },
    {
      "product": "C=N.CPCO",
      "barrier": 58,
      "reaction_energy": -17,
      "error": 1
    }
  ]
}
{
  "reactant": "C=C(N)C=C=C(C)C",
  "reactions_kcal_mol": [
    {
      "product": "CC(C)=C1C=C(N)C1",
      "barrier": 36,
      "reaction_energy": -5,
      "error": 1,
      "type": "ring closure (ring of 4)"
    },
    {
      "product": "C=C(C)C1=CC1(C)N",
      "barrier": 54,
      "reaction_energy": 22,
      "error": 1
    },
    {
      "product": "CC(=N)C=C=C(C)C",
      "barrier": 64,
      "reaction_energy": -4,
      "error": 1,
      "type": "[1,3] hydrogen shift"
    },
    {
      "product": "C=C(C)/C=C\\C(=C)N",
      "barrier": 71,
      "reaction_energy": -6,
      "error": 1,
      "type": "[1,3] hydrogen shift"
    }
  ]
}
{
  "reactant": "C=C(C)C(=O)C(O)O",
  "reactions_kcal_mol": [
    {
      "product": "C=C(C)C(=O)C=O.O",
      "barrier": 45,
      "reaction_energy": 15,
      "error": 1,
      "type": "loss of water"
    },
    {
      "product": "C=C(C)C(O)=C(O)O",
      "barrier": 79,
      "reaction_energy": 9,
      "error": 1,
      "type": "[1,3] hydrogen shift"
    },
    {
      "product": "C=C(C)C(=O)C(=O)O.[H][H]",
      "barrier": 89,
      "reaction_energy": 13,
      "error": 1,
      "type": "loss of hydrogen"
    }
  ]
}
{
  "reactant": "CCC(C)(C)C(P)S",
  "reactions_kcal_mol": [
    {
      "product": "CCC(C)(C)C=P.S",
      "barrier": 60,
      "reaction_energy": 18,
      "error": 1,
      "type": "loss of hydrogen sulfide"
    },
    {
      "product": "CCC(C)C.PC=S",
      "barrier": 76,
      "reaction_energy": 23,
      "error": 1
    },
    {
      "product": "CCC(C)C.P=CS",
      "barrier": 84,
      "reaction_energy": 19,
      "error": 1
    }
  ]
}
{
  "reactant": "NO[C@]1(F)CC[C@H](C=O)O1",
  "reactions_kcal_mol": [
    {
      "product": "F.NOC1=CCC(C=O)O1",
      "barrier": 45,
      "reaction_energy": 27,
      "error": 1,
      "type": "loss of hydrogen fluoride"
    },
    {
      "product": "N.O=CCCC(=O)F.[C-]#[O+]",
      "barrier": 69,
      "reaction_energy": -35,
      "error": 2
    },
    {
      "product": "NOC1(F)CC/C(=C\\O)O1",
      "barrier": 74,
      "reaction_energy": 8,
      "error": 1,
      "type": "[1,3] hydrogen shift"
    },
    {
      "product": "C=O.NOC1(F)CC=CO1",
      "barrier": 81,
      "reaction_energy": 29,
      "error": 1,
      "type": "loss of formaldehyde"
    },
    {
      "product": "NO/C(F)=C\\CC(O)C=O",
      "barrier": 83,
      "reaction_energy": 22,
      "error": 1
    },
    {
      "product": "NOC(O)(F)CCC=C=O",
      "barrier": 84,
      "reaction_energy": 4,
      "error": 1
    },
    {
      "product": "C=CCC=O.NOC(=O)F",
      "barrier": 85,
      "reaction_energy": 16,
      "error": 1
    }
  ]
}
{
  "reactant": "CC(=O)N(C)C(=N)NO",
  "reactions_kcal_mol": [
    {
      "product": "C=C([O-])N(C)/C(N)=[NH+]/O",
      "barrier": 38,
      "reaction_energy": 27,
      "error": 1,
      "type": "[1,5] hydrogen shift"
    },
    {
      "product": "CC(=O)[NH+](C)C(=N)[N-]O",
      "barrier": 49,
      "reaction_energy": 34,
      "error": 1,
      "type": "[1,3] hydrogen shift"
    },
    {
      "product": "C/N=C(/C)O.N#CNO",
      "barrier": 59,
      "reaction_energy": 34,
      "error": 1
    },
    {
      "product": "CNC(C)=O.N#CNO",
      "barrier": 69,
      "reaction_energy": 19,
      "error": 1
    }
  ]
}